Isomers by computed energy, kcal/mol (gas phase, no zero-point energy; best shapes found)

isomer,energy
C/N=C/C/C(=C/OS)COC,0.0
COC[C@H](C[C@@H]1CN1)[C@@H]1OS1,10.1 ± 0.8
COC/C(=C\OS)CC1CN1,11.9 ± 0.8
[CH2-]/[NH+]=C/C/C(=C/OS)COC,33.6 ± 0.8
COC/C(=C\OS)C[C-]1C[NH2+]1,61.0 ± 0.8

isomer,energy
CC1=[PH]2OC12C(C)(N)CO,0.0
CC(=P)C(=O)C(C)(N)CO,0.7 ± 0.7
C[C@H]1P=[O+][C-]1[C@@](C)(N)CO,29.5 ± 2.1
C[C@H]1P=[O+][C-]1[C@](C)(N)CO,29.8 ± 2.1